Computed reactions and their energies (gas phase, no zero-point energy; products apart; closed-shell steps only; machine-learned potential, ±3 kJ/mol)

Reactant: COB1COC(O)C1=O
Product: COB(O)COC=C=O
Reaction energy: -69 kJ/mol

Reactant: COB1COC(O)C1=O
Product: COB1COC(=O)C1O
Reaction energy: -87 kJ/mol

Reactant: COB1COC(O)C1=O
Product: COB(CO)C(=O)C=O
Reaction energy: 24 kJ/mol

Reactant: COB1COC(O)C1=O
Product: COBCOC=O.[C-]#[O+]
Reaction energy: -32 kJ/mol

Reactant: CO/C([NH-])=N\COC(F)(F)F
Product: [CH2-][OH+]/C([NH-])=N\COC(F)(F)F
Reaction energy: 296 kJ/mol

Reactant: CCO/C=C/N
Product: C=C.NCC=O
Reaction energy: 41 kJ/mol

Reactant: CCO/C=C/N
Product: CCOCC=N
Reaction energy: -8 kJ/mol

Reactant: CCO/C=C/N
Product: NCC1CCO1
Reaction energy: 13 kJ/mol